Loss of nitrogen, calculated reaction energy and barrier (gas phase, electronic energies; products apart; closed-shell steps only; machine-learned potential, ±0.6 kcal/mol)

reaction energy, barrier in kcal/mol
C=CC(C)(C=C=O)N=N | C/C=C(\C)C=C=O.N#N | -59 | 10
C=CC(C)(C=C=O)N=N | C/C=C(/C)C=C=O.N#N | -60 | 12
C=CC(C)(C=C=O)N=N | C=C/C(C)=C\C=O.N#N | -59 | 16
CC#CC(O)ON=N | CC#CC(O)O.N#N | -73 | 22
C=NN/C(C)=N/N=N | C=NNC(C)=N.N#N | -64 | 32
COC1=CN=N[C@H](O)[C@@]1(O)Br | C=C(OC)C(=O)C(O)Br.N#N | -51 | 56